Calculated relative energies of isomers, eV (gas phase, no zero-point energy; best shapes found; machine-learned potential, ±0.03 eV)

C=CC/C=C/CNC(C)=O < C=CCC(C=C)OC(C)=N ≈ C=CCC/C=C\OC(C)=N
0.00, 0.67, 0.67

---

CC1=CC2CN2CN1C < CC#CC(C)/N=C/NC < CC=C=CC/N=C\NC < CC#CC1CN1CNC
0.00, 0.16, 0.44, 1.40